Isomers by computed energy, kcal/mol (gas phase, no zero-point energy; best shapes found)

CC1CCSC1=N  0.0
C=CC(C)C(N)=S  11.4 ± 0.5
C=CC(C)C(=N)S  22.3 ± 0.5

NC1C=NOC1=O  0.0
N=CC(=O)/C=[NH+]/[O-]  25.7 ± 0.5
NC1C=[N+]([O-])C1=O  34.4 ± 0.6
N/C=C(\[O-])C=[N+]=O  43.1 ± 2.1
N[C@@H]1C(=O)[C@@H]1N=O  65.8 ± 0.5